Computed reactant, transition state and product (gas phase, no zero-point energy; ±0.5 kcal/mol)

C=CN/C(C#CC)=C/C → CC#CC(=C\C)/N=C/C ([1,3] hydrogen shift)

Start (Å)
C -2.0 1.4 2.7
C -1.2 0.8 1.7
N -0.4 1.4 0.8
C 0.2 0.8 -0.3
C 0.2 -0.7 -0.3
C 0.2 -1.9 -0.3
C 0.2 -3.3 -0.2
C 0.9 1.5 -1.2
C 1.6 0.9 -2.3
H -2.0 2.5 2.7
H -2.5 0.8 3.4
H -1.2 -0.3 1.7
H -0.5 2.4 0.8
H 0.7 -3.7 -1.1
H -0.9 -3.7 -0.2
H 0.7 -3.7 0.6
H 0.8 2.6 -1.1
H 1.3 1.3 -3.3
H 2.7 1.2 -2.3
H 1.6 -0.2 -2.3

Saddle point (Å), 61.8 kcal/mol above the start
C -1.9 1.6 2.5
C -1.1 0.6 1.8
N -0.3 1.3 1.0
C 0.3 0.7 -0.1
C 0.3 -0.7 -0.3
C 0.2 -1.9 -0.4
C 0.1 -3.4 -0.5
C 1.0 1.5 -1.0
C 1.7 1.0 -2.3
H -2.6 2.0 1.8
H -2.2 1.5 3.5
H -1.0 -0.4 2.0
H -0.8 2.3 1.5
H 0.6 -3.7 -1.4
H -1.0 -3.7 -0.5
H 0.5 -3.9 0.4
H 1.0 2.5 -0.8
H 1.2 1.5 -3.1
H 2.7 1.3 -2.3
H 1.6 -0.1 -2.4

Product (Å), -6.8 kcal/mol from the start
C -1.9 1.7 2.5
C -1.1 0.9 1.5
N -0.3 1.5 0.7
C 0.4 0.7 -0.3
C 0.2 -0.7 -0.4
C 0.0 -1.9 -0.4
C -0.2 -3.3 -0.4
C 1.2 1.4 -1.1
C 2.0 0.8 -2.2
H -2.9 1.6 2.3
H -1.6 1.3 3.5
H -1.3 -0.2 1.4
H -1.6 2.7 2.4
H 0.2 -3.7 -1.3
H -1.3 -3.5 -0.4
H 0.2 -3.8 0.4
H 1.3 2.5 -1.0
H 1.7 1.2 -3.2
H 3.1 1.0 -2.1
H 1.9 -0.3 -2.3

Bond lengths, start to saddle to product (Å; atoms in order): N3–H13 1.00, 1.30, 2.52; C1–H13 2.62, 1.55, 1.09


C1OCC2=C1CO2 → C=C1COCC1=O (ring opening)

Start (Å)
C -0.3 -1.0 1.1
O 0.2 0.1 1.8
C 0.6 1.2 1.0
C 0.0 0.7 -0.3
C -0.5 -0.4 -0.3
C -0.4 -0.4 -1.8
O 0.1 1.0 -1.7
H -1.2 -1.4 1.6
H 0.4 -1.9 1.1
H 0.3 2.1 1.4
H 1.7 1.2 0.9
H 0.3 -1.0 -2.3
H -1.4 -0.4 -2.4

Saddle point (Å), 22.8 kcal/mol above the start
C -0.7 -1.2 0.5
O -0.7 -1.4 -0.9
C -0.2 -0.3 -1.7
C 0.3 0.6 -0.6
C 0.1 0.1 0.6
C 0.7 1.2 1.4
O 0.7 1.9 -0.4
H -0.2 -2.1 0.9
H -1.7 -1.1 0.9
H 0.6 -0.6 -2.3
H -1.0 0.2 -2.3
H 0.1 1.6 2.2
H 1.7 1.4 1.4

Product (Å), -49.7 kcal/mol from the start
C -0.7 -0.9 0.5
O -0.5 -1.4 -0.9
C -0.2 -0.3 -1.7
C 0.5 0.7 -0.8
C 0.2 0.3 0.6
C 0.6 0.9 1.7
O 1.1 1.7 -1.1
H -0.4 -1.8 1.1
H -1.7 -0.7 0.6
H 0.5 -0.6 -2.5
H -1.1 0.2 -2.1
H 0.4 0.5 2.7
H 1.2 1.8 1.6

Bond lengths, start to saddle to product (Å; atoms in order): C6–O7 1.49, 1.99, 2.96